Computed reactions, easiest found (electronic energies, gas phase; products apart; ±0.8 kcal/mol)

Reactions of CC(=O)NC(F)c1ccccc1
  C/C(O)=N\C(F)c1ccccc1   barrier 46.0 kcal/mol, ΔE = 13.6 kcal/mol  ([1,3] hydrogen shift)
  CC(=O)/N=C/c1ccccc1.F   barrier 49.9 kcal/mol, ΔE = 18.1 kcal/mol  (loss of hydrogen fluoride)
  CC(=O)N1[C@H](F)[C@@]12C=CC=CC2   barrier 79.2 kcal/mol, ΔE = 51.3 kcal/mol
  C.O=C=NC(F)c1ccccc1   barrier 87.8 kcal/mol, ΔE = 18.3 kcal/mol  (loss of methane)
  CC1=N[C@H](F)[C@H]2C=CC=C[C@@H]2O1   barrier 89.8 kcal/mol, ΔE = 36.1 kcal/mol